Computed activation energies (electronic energies, gas phase; relative to separate molecules)

From CC(=C=S)CC(O)O
1. CC1=C(S)OC(O)C1; Ea = 33.6 ± 0.6 kcal/mol
2. CC(C=S)CC(=O)O; Ea = 38.0 ± 0.6 kcal/mol
3. CC(=C=S)CC=O.O; Ea = 48.0 ± 0.6 kcal/mol  (loss of water)
4. C=C(C)C=S.O=CO; Ea = 49.7 ± 0.6 kcal/mol  (loss of formic acid)
5. C[C@@H]1C[C@@H](O)OC1=S; Ea = 58.5 ± 0.6 kcal/mol

From CSNC(=O)NCC(C)=O
1. CSNC1=NCC(C)(O)O1; Ea = 42.4 ± 0.7 kcal/mol
2. CSN1C(=O)NCC1(C)O; Ea = 45.1 ± 0.7 kcal/mol
3. C=S.CC(=O)CNC(=N)O; Ea = 47.8 ± 0.7 kcal/mol
4. CS/N=C(\[O-])[NH2+]CC(C)=O; Ea = 49.0 ± 0.7 kcal/mol  ([1,3] hydrogen shift)
5. CSN/C(O)=N/CC(C)=O; Ea = 49.9 ± 0.7 kcal/mol
6. C=C1CNC(O)(NSC)O1; Ea = 50.9 ± 0.7 kcal/mol
7. CS[NH2+]/C([O-])=N/CC(C)=O; Ea = 52.7 ± 0.7 kcal/mol  ([1,3] hydrogen shift)
8. CC(=O)CN=C=O.CSN; Ea = 53.2 ± 0.7 kcal/mol

From O[C@@H]1O[C@H]2CS[C@H]2S1
1. O=CS[C@@H]1SC[C@@H]1O; Ea = 45.9 ± 0.6 kcal/mol
2. C[C@@H]1O[C@@H](O)SC1=S; Ea = 102.4 ± 2.1 kcal/mol

From O=NOC#CS.OC1=CCSC1
1. O=NOC(=C=S)[C@@H]1CSC[C@H]1O; Ea = 22.5 ± 0.9 kcal/mol  (addition)

From CCC(Br)C(N)(N)O
1. CCC(Br)C(N)=O.N; Ea = 41.4 ± 0.6 kcal/mol  (loss of ammonia)
2. CCC(O)C(N)=[NH2+].[Br-]; Ea = 41.5 ± 0.6 kcal/mol  (loss of bromide)
3. CCC(Br)C(=N)N.O; Ea = 44.0 ± 0.6 kcal/mol  (loss of water)
4. CCC(Br)C(=N)O.N; Ea = 54.1 ± 0.6 kcal/mol  (loss of ammonia)
5. CCCBr.NC(N)=O; Ea = 63.6 ± 0.6 kcal/mol

From COC(CS)C(C)=C=N
1. CO[C@@H]1CSC(=N)[C@@H]1C; Ea = 40.5 ± 0.6 kcal/mol
2. COC1CSC(N)=C1C; Ea = 43.8 ± 0.6 kcal/mol
3. C/C(C#N)=C/CS.CO; Ea = 47.5 ± 0.7 kcal/mol  (loss of methanol)
4. C/C(C=N)=C/CS.C=O; Ea = 48.4 ± 0.7 kcal/mol  (loss of formaldehyde)
5. C/C(C#N)=C\CS.CO; Ea = 48.4 ± 0.6 kcal/mol  (loss of methanol)
6. C/C(C=N)=C\CS.C=O; Ea = 50.2 ± 0.7 kcal/mol  (loss of formaldehyde)
7. CO[C@@H](CS)[C@H](C)C#N; Ea = 53.8 ± 0.7 kcal/mol
8. C=S.COCC(C)=C=N; Ea = 78.8 ± 0.6 kcal/mol

From NC(=O)NB(O)O
1. N=C(N)OB(O)O; Ea = 27.9 ± 0.5 kcal/mol  ([1,3] shift of a group)
2. N/C(O)=N\B(O)O; Ea = 47.5 ± 0.5 kcal/mol  ([1,3] hydrogen shift)
3. N=C(O)NB(O)O; Ea = 47.5 ± 0.5 kcal/mol  ([1,3] hydrogen shift)
4. N.O=C=NB(O)O; Ea = 56.6 ± 0.5 kcal/mol  (loss of ammonia)
5. N=C([O-])[NH2+]B(O)O; Ea = 61.2 ± 0.5 kcal/mol  ([1,3] hydrogen shift)

From C#CC#CCSC(=O)C=C
1. C#CC#C/C=[S+]\[C-](O)C=C; Ea = 41.6 ± 0.7 kcal/mol  ([1,4] hydrogen shift)
2. C#CC(=C=C)OC(=S)C=C; Ea = 48.7 ± 0.8 kcal/mol  ([3,3] sigmatropic shift)
3. C=C=C=C=CSC(=O)C=C; Ea = 74.2 ± 0.8 kcal/mol  ([1,5] shift of a group)
4. C=CC12C=C=C=C(CS1)O2; Ea = 77.0 ± 0.7 kcal/mol
5. C#CC1=C=CSC(=O)CC1; Ea = 93.7 ± 0.7 kcal/mol

From CCCC#CC(O)P
1. CCCC(P)=C=CO; Ea = 48.8 ± 0.6 kcal/mol  ([1,3] shift of a group)
2. CCCC#CC=P.O; Ea = 51.0 ± 0.6 kcal/mol  (loss of water)
3. C=C.C=C=CC(O)P; Ea = 60.8 ± 0.6 kcal/mol  (loss of ethylene)
4. CCC/C=C1/OC1P; Ea = 75.9 ± 0.6 kcal/mol
5. C#CCCC.O=CP; Ea = 82.6 ± 0.6 kcal/mol

From O=CC#CCOP(S)Cl
1. Cl.O=CC#CCOP=S; Ea = 34.7 ± 0.7 kcal/mol  (loss of hydrogen chloride)
2. O=C/C=C1/COP(Cl)S1; Ea = 51.8 ± 2.1 kcal/mol
3. OC=C=C=COP(S)Cl; Ea = 61.1 ± 0.6 kcal/mol  ([1,5] hydrogen shift)

From C[C@@H]1OC(=O)[C@H]2SC[C@@H]1C2=S
1. C=COC(=O)C1SCC=C1S; Ea = 51.4 ± 0.8 kcal/mol
2. C=C[C@@H]1CS[C@H](C(=O)O)C1=S; Ea = 56.2 ± 0.8 kcal/mol
3. C[C@@H]1OC(O)=C2SC[C@@H]1C2=S; Ea = 68.3 ± 0.8 kcal/mol  ([1,3] hydrogen shift)
4. C[C@@H]1OC(=O)[C@H]2SCC1=C2S; Ea = 70.9 ± 0.8 kcal/mol  ([1,3] hydrogen shift)
5. CC(=O)[C@@H]1CS[C@H](C=O)C1=S; Ea = 75.8 ± 0.8 kcal/mol

From BCCN(C)C#COC=O
1. CN1[C][C@@H]2OC=[O+][BH2-][C@H]2C1; Ea = 28.2 ± 0.7 kcal/mol